Computed barriers for different R in [R]C1CC(=O)NC1=O (gas phase, electronic energies; closed-shell steps only; lowest routes found; ±3 kJ/mol)

R = cyclopropyl: O=C1CC(C2CC2)C(=O)N1 → NC(=O)C(C=C=O)C1CC1

barrier, reaction energy (kJ/mol)
ethynyl: 351, +132
cyclopropyl: 354, +136
2-oxopropyl: 359, +139
H: 360, +138
dimethylamino: 361, +118
amino: 329, +129
vinyl: 355, +140
ethyl: 355, +140
dimethylphosphino: 351, +134
propynyl: 351, +137
chloromethyl: 348, +140
chloro: 349, +128
2-furyl: 347, +136
aminomethyl: 350, +139
isopropyl: 354, +139
4-fluorophenyl: 351, +129
fluoromethyl: 342, +131
difluoromethyl: 372, +139
methyl: 356, +140
cyanomethyl: 372, +133
silyl: 357, +140
oxiranyl: 332, +136
cyano: 349, +132